Isomers by computed energy, kJ/mol (electronic energies, gas phase; best shapes found; ±2 kJ/mol)

| isomer | energy |
|---|---|
| CCCC(C)(C)Cl | 0 |
| CCC(C)(Cl)CC | 2 |
| CCC(C)(C)CCl | 10 |

| isomer | energy |
|---|---|
| C=CC1=CNCCO1 | 0 |
| C=CNC1CCC1=O | 24 |
| C1=C2OCCNC2C1 | 79 |
| C1CN2[C@H]3CC[C@]32O1 | 115 |
| C1=C2OCC[NH2+]C2[CH-]1 | 355 |
| C1=C2O[CH-]C[NH2+]C2C1 | 364 |

| isomer | energy |
|---|---|
| CC(C)=NCC(C)C | 0 |
| C=C(C)NCC(C)C | 14 |
| C=C([CH2-])[NH2+]CC(C)C | 263 |

| isomer | energy |
|---|---|
| CCCCOC(=O)S | 0 |
| CCCCOC(O)=S | 21 |
| CC(CCO)C(=O)S | 29 |
| C[C@H]1CCO[C@]1(O)S | 33 |